Calculated reaction energies (gas phase, electronic energies; relative to separate molecules; machine-learned potential, ±3 kJ/mol)

reactant: CN(C)C#N.c1c[nH]cn1
product: CN(C)C1=N[C@@H]2N=C[C@H]1N2
reaction energy: 51 kJ/mol

reactant: CN(C)C#N.c1c[nH]cn1
product: CN(C)C(=N)n1ccnc1
reaction energy: -70 kJ/mol

reactant: CN(C)C#N.c1c[nH]cn1
product: CN(C#N)CC1N=CCN1
reaction energy: 14 kJ/mol